C[Si](C)(C)c1ccccn1 with 6 partners: lowest computed barriers found (electronic energies, gas phase; relative to separate molecules; closed-shell steps only; ±4 kJ/mol)

| partner | products | barrier (kJ/mol) | reaction energy (kJ/mol) |
|---|---|---|---|
| vinyl alcohol | CC(O)C[Si](C)(C)c1ccccn1 | 378 | -89 |
| methylborane | CBC1C=CCN=C1[Si](C)(C)C | 127 | -7 |
| hydrogen chloride | C[Si](C)(C)[C@@H]1N=CC=C[C@H]1Cl | 187 | 57 |
| phosphaethene | C[Si](C)(C)C1=N[C@@H]2C=C[C@H]1PC2 | 57 | -66 |
| hydrogen bromide | C[Si](C)(C)[C@@H]1N=CC=C[C@H]1Br | 152 | 44 |
| hydroxyborane | C[Si](C)(C)C1(BO)C=CCC=N1 | 172 | -33 |